Easiest reactions found, calculated (gas phase, no zero-point energy; relative to separate molecules; products apart, ions in contact)

product, barrier, reaction energy (kcal/mol)

**CN(/C=C\[O-])[S+]=O.FC1NC=C1Cl**
CN(/C=C\O[C@]1(Cl)C=[NH+][C@@H]1F)S[O-]	37.2 ± 2.2	18.6 ± 2.2  (addition)
CN(CC=O)[S+]=O.FC1[N-]C=C1Cl	39.3 ± 2.2	16.6 ± 2.2  (hydrogen transfer between molecules)

---

**C[SiH2]SSC.SC=C1COC1**
C[SiH2]OC/C(=C\S)CSSC	45.5 ± 0.8	-44.4 ± 0.8
CSS[Si@H](C)[C@H](S)C1COC1	47.7 ± 0.8	-33.5 ± 0.8  (addition)
CSS[SiH](C)OC/C(C)=C\S	56.4 ± 0.8	-71.8 ± 0.8

---

**C#C[C@H](F)[C@H](O)NC**
C=C=CF.CNC=O	44.0 ± 0.6	2.0 ± 0.6
C#C/C(F)=C/NC.O	57.0 ± 0.6	11.5 ± 0.6  (loss of water)
C#CC(F)/C=N/C.O	61.6 ± 0.6	13.3 ± 0.6  (loss of water)

---

**C[C@H]1C(F)=NO[C@@H]1S**
CC(C=S)/C(F)=N\O	37.7 ± 0.6	8.5 ± 0.6

---

**CCSC[C@H]1O[C@]1(C)O**
CCSCC(O)C(C)=O	35.4 ± 0.6	-18.2 ± 0.6
C=C(O)C(O)CSCC	53.4 ± 0.7	-6.9 ± 0.6
CCSCC(=O)C(C)=O.[H][H]	54.5 ± 0.6	8.5 ± 0.6  (loss of hydrogen)
CCS/C=C/C(C)(O)O	60.8 ± 0.6	-12.8 ± 0.6
CCSCCOC(C)=O	63.8 ± 2.1	-27.1 ± 0.6

---

**C=C=NN1CCC1(C)N**
CC#N.CC1(N)CC=N1	33.0 ± 0.7	-27.5 ± 0.6
C=C/N=N/CCC(C)=N	38.5 ± 0.6	-14.7 ± 0.6
C=C/N=N/CCC(=C)N	42.9 ± 0.6	-11.7 ± 0.7
C=C=NNCCC(C)=N	45.5 ± 0.6	-5.9 ± 0.6
C=C=NNCCC(=C)N	50.2 ± 0.7	-1.1 ± 0.6
C=C1NN2CCC2(C)N1	59.9 ± 0.7	-17.8 ± 0.7
C=C.C=C=N/N=C(/C)N	70.0 ± 0.7	5.8 ± 0.6  (retro-[2+2] cycloaddition)
CC#[N+][N-]CCC(C)=N	72.9 ± 0.7	2.1 ± 0.6
C=C.C=C=N/N=C(\C)N	74.9 ± 2.1	8.8 ± 0.6  (retro-[2+2] cycloaddition)

---

**NC(C=O)C1CNC1**
N[C@H]1[C@@H]2CN[C@H]1OC2	55.0 ± 0.6	-20.2 ± 0.6
O[C@H]1N[C@@H]1C1CNC1	60.6 ± 0.6	18.2 ± 0.6
C=CC(N)C=O.C=N	61.3 ± 2.1	13.9 ± 0.6  (retro-[2+2] cycloaddition)
N=CC1CNC1.[C-]#[O+].[H][H]	72.0 ± 0.6	31.2 ± 0.6
C=O.N=CC1CNC1	82.8 ± 2.1	26.0 ± 0.6  (loss of formaldehyde)
N[C@H]1CNC[C@@H]1C=O	100.4 ± 0.6	-19.8 ± 0.6
C1CNC1.N=CC=O	109.5 ± 0.6	22.4 ± 0.6

---

**CNS[C@](N)(S)[C@H](C)N**
CNS[C@]([NH3+])([S-])[C@H](C)N	28.1 ± 0.6	10.3 ± 0.6  ([1,3] hydrogen shift)
CC(N)C(N)=S.CNS	33.5 ± 0.6	2.9 ± 0.6
CNSC(=N)C(C)N.S	34.9 ± 0.7	9.2 ± 0.6  (loss of hydrogen sulfide)
C=CC(N)(S)SNC.N	73.2 ± 0.6	18.6 ± 0.6  (loss of ammonia)

---

**C#C/C(C)=C\C(S)NC**
C#C/C(C)=C\C=N\C.S	31.1 ± 0.6	11.5 ± 0.6  (loss of hydrogen sulfide)
C=C=C(C)[C@H]1S[C@@H]1NC	38.3 ± 0.6	-5.8 ± 0.6
C=C=C(C)/C=C(/S)NC	51.2 ± 0.6	-4.8 ± 0.6  ([1,5] hydrogen shift)
C=C=C(C)/C=C(\S)NC	51.5 ± 0.6	-4.1 ± 0.6  ([1,5] hydrogen shift)

---

**C/N=C\P.O=CPC1CS1**
CN[C@H](P)O/C=P/[C@@H]1CS1	13.2 ± 0.7	-9.7 ± 0.7  (addition)
C=N[C@H](P)[C@@H](O)P[C@@H]1CS1	35.0 ± 0.7	-15.9 ± 0.7  (addition)
C/N=C\POCPC1CS1	55.8 ± 0.7	-21.7 ± 0.7  (addition)

---

**C=C(O)COC.C=CC(=S)N=S**
COCC(=O)CC(C)C(=S)N=S	30.3 ± 2.2	-32.3 ± 2.2  (addition)

---

**CC(=O)/C(C=O)=C(/C)F**
C=C(F)/C(=C\O)C(C)=O	26.9 ± 0.6	4.9 ± 0.6  ([1,5] hydrogen shift)
C=C=O.CC(F)=C=CO	65.8 ± 0.7	53.7 ± 0.6  (loss of ketene)
C=C(O)/C(C=O)=C(/C)F	67.8 ± 0.7	12.5 ± 0.6  ([1,3] hydrogen shift)
CC(F)/C(C=O)=C1\CO1	75.3 ± 0.7	33.6 ± 0.6
C=C=C(C=O)C(C)=O.F	77.0 ± 0.6	26.7 ± 0.6  (loss of hydrogen fluoride)
CC1=C(C(C)F)C(=O)O1	104.3 ± 0.8	9.5 ± 0.7